Calculated start, saddle point and product (gas phase, no zero-point energy; machine-learned potential, ±3 kJ/mol)

CC/C(CN)=C(/C)C=S → C=C(C=S)C(=C)CC.N (loss of ammonia)

Start (Å)
C -0.1 1.1 2.2
C 0.9 0.3 1.4
C 0.4 -0.3 0.1
C -0.6 -1.4 0.4
N -2.0 -1.0 -0.0
C 0.6 0.1 -1.1
C 0.1 -0.6 -2.3
C 1.5 1.3 -1.4
S 1.9 1.9 -2.8
H -1.0 0.5 2.4
H -0.5 2.0 1.6
H 0.3 1.5 3.1
H 1.8 1.0 1.2
H 1.3 -0.5 2.0
H -0.6 -1.7 1.4
H -0.4 -2.2 -0.2
H -2.6 -1.7 0.1
H -2.3 -0.2 0.6
H 0.1 -1.7 -2.2
H -1.0 -0.3 -2.5
H 0.6 -0.3 -3.2
H 1.8 1.8 -0.5

Saddle point (Å), 234 kJ/mol above the start
C -0.0 1.5 1.9
C 1.0 0.4 1.4
C 0.5 -0.4 0.2
C -0.3 -1.6 0.4
N -1.8 -1.1 -0.1
C 0.7 0.0 -1.1
C 0.1 -0.6 -2.2
C 1.4 1.3 -1.4
S 1.6 2.1 -2.7
H -1.0 1.0 2.1
H -0.2 2.2 1.1
H 0.3 2.0 2.7
H 1.9 0.8 1.3
H 1.1 -0.3 2.3
H -0.5 -1.9 1.4
H -0.2 -2.4 -0.2
H -2.5 -1.8 -0.3
H -2.2 -0.4 0.5
H -0.3 -1.6 -2.2
H -1.6 -0.7 -1.0
H 0.3 -0.2 -3.2
H 1.8 1.7 -0.5

Product (Å), +51 kJ/mol from the start
C -0.4 1.6 1.3
C 0.8 0.6 1.5
C 0.8 -0.4 0.4
C 0.6 -1.7 0.7
N -2.8 -1.3 -0.5
C 1.0 0.0 -1.0
C 0.2 -0.3 -2.0
C 2.2 0.9 -1.2
S 2.4 1.9 -2.5
H -1.3 1.0 1.4
H -0.4 2.0 0.4
H -0.4 2.3 2.1
H 1.7 1.2 1.4
H 0.8 0.1 2.5
H 0.5 -2.1 1.7
H 0.6 -2.5 -0.1
H -3.6 -1.8 -0.2
H -2.1 -1.4 0.2
H -0.7 -1.0 -1.8
H -3.1 -0.3 -0.6
H 0.4 -0.0 -3.0
H 2.9 0.9 -0.5

Bond lengths, start to saddle to product (Å; atoms in order): C4–N5 1.47, 1.67, 3.64; C7–H20 1.09, 2.11, 3.56; N5–H20 2.73, 1.04, 1.01